Isomers, calculated energies in kcal/mol (gas phase, no zero-point energy; best shapes found; ±0.6 kcal/mol)

| isomer | energy |
|---|---|
| CSCC=C=CC=S | 0 |
| CS/C=C/C#CCS | 3 |
| CSCC=C=C=CS | 10 |
| CSC/C=C\C1=CS1 | 17 |

| isomer | energy |
|---|---|
| C=C1COC(C)C(F)=C1C | 0 |
| C=C(C=O)C(C)/C(F)=C\C | 8 |
| C=C/C(F)=C(/C)C(=C)CO | 16 |
| CC1=C2CO[C@H](C)[C@]1(F)C2 | 46 |

| isomer | energy |
|---|---|
| CBN(C)CCC | 0 |
| CCC1[BH-](C)[NH+]1C | 25 |
| C[BH2-]/[N+](C)=C\CC | 28 |
| CCC1[BH2-][N+]1(C)C | 37 |

| isomer | energy |
|---|---|
| CC(=O)C(F)N(C)CF | 0 |
| C/C(O)=C(\F)N(C)CF | 10 |
| C/C(F)=C(\O)N(C)CF | 12 |